Lowest calculated barriers found (electronic energies, gas phase; reactants and products apart; closed-shell steps only)

# CN(CCO)C1NO1
1. CN(CCO)C(N)=O; barrier 42 ± 2 kcal/mol; energy change -81 ± 1 kcal/mol
2. CN(/C=N/O)CCO; barrier 52 ± 1 kcal/mol; energy change -21 ± 1 kcal/mol
3. C=CN(C)C1NO1.O; barrier 70 ± 1 kcal/mol; energy change 4 ± 1 kcal/mol  (loss of water)

# C=CN(C)C.CC(S)Br
1. C[C@@H](Br)S[C@H](C)N(C)C; barrier 19 ± 1 kcal/mol; energy change -21 ± 1 kcal/mol  (addition)
2. CC(Br)SCCN(C)C; barrier 51 ± 1 kcal/mol; energy change -19 ± 1 kcal/mol  (addition)
3. CN(C)CCC(C)(S)Br; barrier 81 ± 1 kcal/mol; energy change -22 ± 1 kcal/mol  (addition)

# C=CO.CC(Br)c1ccc(C(F)(F)F)cc1
1. C[C@@H](Br)C1=C[C@H]2C(C(F)(F)F)=C[C@@H]1C[C@H]2O; barrier 36 ± 1 kcal/mol; energy change -3 ± 1 kcal/mol  ([4+2] cycloaddition)
2. C/C(Br)=C1\C=CC(C(F)(F)F)=C[C@@H]1[C@H](C)O; barrier 46 ± 1 kcal/mol; energy change 5 ± 1 kcal/mol  (addition)
3. C[C@@H](Br)C1=CC[C@@](CC=O)(C(F)(F)F)C=C1; barrier 46 ± 1 kcal/mol; energy change 0 ± 1 kcal/mol  (addition)
4. C[C@@H](Br)[C@H]1C=CC(C(F)(F)F)=C[C@@H]1CC=O; barrier 47 ± 1 kcal/mol; energy change 3 ± 1 kcal/mol  (addition)
5. C[C@@H](Br)C1=C[C@@H](/C=C\O)C(C(F)(F)F)=CC1; barrier 61 ± 1 kcal/mol; energy change 9 ± 1 kcal/mol  (addition)

# BrCCC1CO1.C=C/C=C/OC
1. COC/C=C\C[C@@H](CBr)[C@H]1CO1; barrier 56 ± 2 kcal/mol; energy change -15 ± 1 kcal/mol  (addition)
2. COC/C=C\C[C@@H]1O[C@@H]1CCBr; barrier 61 ± 1 kcal/mol; energy change -16 ± 1 kcal/mol  (addition)